Calculated barriers (gas phase, no zero-point energy)

Start: C/C(=N/S)O/C=C(\C=O)CCl
  CC1=NS[C@@H]([C@@H](C=O)CCl)O1   Ea = 34.4 ± 0.8 kcal/mol
  C/C=N/S.O=C=C(C=O)CCl   Ea = 47.4 ± 0.8 kcal/mol
  C=C=NS.O=CC(C=O)CCl   Ea = 51.7 ± 0.8 kcal/mol
  C=C(N=[SH+])OC/C(=C\[O-])CCl   Ea = 64.1 ± 2.1 kcal/mol  ([1,4] hydrogen shift)
  C=C(NS)O/C=C(\C=O)CCl   Ea = 66.1 ± 0.8 kcal/mol  ([1,3] hydrogen shift)

* * *

Start: CC(C)=C1CC1(N)O
  CC(C)=C(C)C(N)=O   Ea = 25.9 ± 0.6 kcal/mol
  CC(C)=C1CC1=O.N   Ea = 43.2 ± 0.6 kcal/mol  (loss of ammonia)
  CC(C)=CCC(=N)O   Ea = 45.3 ± 0.6 kcal/mol
  CC(C)=C1CC1=N.O   Ea = 62.0 ± 0.6 kcal/mol  (loss of water)